Computed reactions and their energies (electronic energies, gas phase; products apart; from a machine-learned potential, ±3 kJ/mol)

Start: C/C=C(/C)C(=S)CCC

| product | reaction energy (kJ/mol) |
|---|---|
| C=C/C(C)=C(\S)CCC | 4 |
| C=C.C=C(S)/C(C)=C\C | 121 |
| CC/C(C)=C1/SC1CC | 18 |
| C=C[C@]1(C)S[C@H]1CCC | 6 |